Loss of methanol, calculated (gas phase, electronic energies; products apart; closed-shell steps only; ±0.6 kcal/mol)

(reaction energy, barrier; kcal/mol)
C=NC(/C=C/N)(NO)OC | C=NC(/C=C/N)=[NH+]/[O-].CO | 6 | 33
C=NC(/C=C/N)(NO)OC | C=NC(/C=C/N)=N/O.CO | 0 | 43
CO[C@]1(O)[C@@H](C)N1Cl | CC1C(=O)N1Cl.CO | 20 | 46
COC(=O)C(C)(S)CO | CC1(CO)SC1=O.CO | 38 | 48
CC#CCNC(N)OC | CC#CC/N=C/N.CO | 9 | 49
CN[C@](C=O)(OC)[C@H](N)CN | C/N=C(\C=O)C(N)CN.CO | 13 | 53
CCCC/C(O)=C(/N[SiH3])OC | CCCCC(O)=C=N[SiH3].CO | 32 | 59
COC(C)(O)CSC | CO.CS/C=C(/C)O | 18 | 62
COC(C)C(C)(C)SC | C=CC(C)(C)SC.CO | 16 | 66
COC(C)(O)CSC | C=C(O)CSC.CO | 23 | 70
C=C=C(OC)C(C=C)SC | C=C=C=C(C=C)SC.CO | 17 | 73
CO[C@H]([C@H](C)N)[C@H](C)S | C=C[C@@H](S)[C@H](C)N.CO | 19 | 85